Easiest reactions found, calculated (electronic energies, gas phase; products apart; closed-shell steps only)

CC1CC1=O

| product | barrier (kcal/mol) | reaction energy (kcal/mol) |
|---|---|---|
| C=CC.[C-]#[O+] | 38.3 ± 0.3 | -18.2 ± 0.2 |
| C=C1OC1C | 38.8 ± 2.0 | 6.5 ± 0.2 |
| C/C=C1/CO1 | 40.0 ± 2.0 | 10.1 ± 0.2 |
| C=CC(=C)O | 43.0 ± 0.3 | -15.4 ± 0.2 |
| C=CC(C)=O | 51.4 ± 0.2 | -25.1 ± 0.2 |

O=C1CC1C(F)(F)F

| product | barrier (kcal/mol) | reaction energy (kcal/mol) |
|---|---|---|
| C=CC(F)(F)F.[C-]#[O+] | 39.3 ± 0.6 | -18.7 ± 0.6 |
| FC(F)(F)/C=C1\CO1 | 43.4 ± 2.1 | 9.1 ± 0.6 |
| O=C/C=C/C(F)(F)F | 60.3 ± 0.6 | -19.6 ± 0.6 |
| OC1=C(C(F)(F)F)C1 | 86.1 ± 2.1 | 22.1 ± 0.6 |

O=C1CC1C(F)F

| product | barrier (kcal/mol) | reaction energy (kcal/mol) |
|---|---|---|
| C=CC(F)F.[C-]#[O+] | 37.6 ± 0.5 | -18.3 ± 0.5 |
| C=C1OC1C(F)F | 44.5 ± 2.1 | 9.4 ± 0.5 |
| FC(F)/C=C1/CO1 | 44.8 ± 2.1 | 11.5 ± 0.5 |
| F.O=C=C/C=C/F | 58.7 ± 0.5 | -1.3 ± 0.5 |

O=C1CC1Oc1ccccc1

| product | barrier (kcal/mol) | reaction energy (kcal/mol) |
|---|---|---|
| C=CC(=O)Oc1ccccc1 | 35.5 ± 0.4 | -43.8 ± 0.4 |
| C=COc1ccccc1.[C-]#[O+] | 40.0 ± 2.1 | -23.5 ± 0.5 |
| O=C1C=C1.O=C1C=CC=CC1 | 56.3 ± 0.4 | 33.6 ± 0.5 |
| CC(=C=O)Oc1ccccc1 | 67.8 ± 0.5 | -15.8 ± 0.5 |

O=C1CC1CCO

| product | barrier (kcal/mol) | reaction energy (kcal/mol) |
|---|---|---|
| CC1CCOC1=O | 43.2 ± 0.3 | -53.5 ± 0.3 |
| C=C(O)/C=C\CO | 45.0 ± 0.3 | -15.3 ± 0.3 |
| C=CCCO.[C-]#[O+] | 47.0 ± 2.0 | -18.6 ± 0.3 |
| O=C1CCCCO1 | 51.4 ± 0.3 | -49.7 ± 0.3 |
| CC(=O)/C=C\CO | 51.8 ± 2.0 | -26.5 ± 0.3 |
| C=CC1CC1=O.O | 71.8 ± 0.3 | 12.1 ± 0.3 |
| C=C(C=O)CCO | 74.9 ± 0.3 | -23.6 ± 0.3 |
| C=O.CC1CC1=O | 94.2 ± 0.3 | 18.7 ± 0.3 |

CC(=O)NC1CC1=O

| product | barrier (kcal/mol) | reaction energy (kcal/mol) |
|---|---|---|
| C=C([O-])/C=[NH+]/C(C)=O | 7.7 ± 0.6 | 1.2 ± 0.6 |
| C/C(O)=N\C1CC1=O | 45.8 ± 0.6 | 10.9 ± 0.6 |
| C=C(O)NC1CC1=O | 68.2 ± 0.6 | 22.9 ± 0.6 |

CSC1CC1=O

| product | barrier (kcal/mol) | reaction energy (kcal/mol) |
|---|---|---|
| C=C(C=O)SC | 62.1 ± 0.4 | -23.4 ± 0.4 |

O=C1CC1C1CC1

| product | barrier (kcal/mol) | reaction energy (kcal/mol) |
|---|---|---|
| C=CC(=O)C1CC1 | 66.3 ± 0.3 | -27.5 ± 0.3 |
| C=C(C=O)C1CC1 | 69.6 ± 0.3 | -23.4 ± 0.3 |
| O=C/C=C/C1CC1 | 77.7 ± 0.3 | -23.6 ± 0.3 |
| CC/C=C1\CC1=O | 80.5 ± 2.0 | -0.5 ± 0.3 |
| OC1=CC1C1CC1 | 80.8 ± 0.4 | 21.1 ± 0.3 |